Partners for N#C/C=C/Cl: lowest calculated barriers found (gas phase, no zero-point energy; relative to separate molecules; products in contact; from a machine-learned potential, ±0.6 kcal/mol)

- methylborane → CBC(C#N)CCl (barrier 2.1 kcal/mol, reaction energy -36.4 kcal/mol)
- dimethylborane → CB(C)C(Cl)CC#N (barrier 11.5 kcal/mol, reaction energy -36.6 kcal/mol)
- cyclopentadiene → N#C[C@H]1[C@H](Cl)[C@@H]2C=C[C@H]1C2 (barrier 15.1 kcal/mol, reaction energy -30.7 kcal/mol)
- 2-methoxybutadiene → COC1=CC[C@H](C#N)[C@@H](Cl)C1 (barrier 19.6 kcal/mol, reaction energy -46.8 kcal/mol)
- phosphaethene → ClC1C=C=NCP1 (barrier 21.2 kcal/mol, reaction energy +5.5 kcal/mol)
- pyrrole → N#C[C@H]1[C@H](Cl)[C@@H]2C=C[C@H]1N2 (barrier 21.3 kcal/mol, reaction energy -6.0 kcal/mol)
- trimethylamine → C#CC#N.C[NH+](C)C.[Cl-] (barrier 32.9 kcal/mol, reaction energy +7.8 kcal/mol)
- hydrogen chloride → N=C(Cl)/C=C/Cl (barrier 35.3 kcal/mol, reaction energy -6.1 kcal/mol)
- ethanol → CCOC(Cl)CC#N (barrier 46.4 kcal/mol, reaction energy -22.7 kcal/mol)
- phosphine → N=C(P)/C=C/Cl (barrier 53.1 kcal/mol, reaction energy -7.8 kcal/mol)